Isomers by computed energy, kcal/mol (gas phase, no zero-point energy; best shapes found)

C=C[C@@]1(C)SN=CC[C@@]1(S)Cl < C=C[C@@]1(C)SN[C@H]2C[C@]1(Cl)S2 < C/C=C(\C)S/N=C\CC(=S)Cl < C=CC(C)S/N=C\CC(=S)Cl < C=CC(C)(S/N=C\C)C(=S)Cl < CC1[S+]2[N-]C=CC(S)(Cl)C12C
0.0, 8.7 ± 0.8, 13.5 ± 0.8, 16.6 ± 0.8, 17.1 ± 0.8, 25.9 ± 0.8

---

CC(C)(C)OCC1=C[CH+]1 < CC(C)(C)/[O+]=C\C1=CC1 < CC(C)C/[O+]=C\C1=CC1
0.0, 2.8 ± 0.4, 8.7 ± 0.4

---

C/N=C(/CBr)C(=S)Cl < C/N=C(/CCl)C(=S)Br < C=NC/C(Br)=C(/S)Cl < C=NC/C(Br)=C(\S)Cl < CN1CC1(Br)C(=S)Cl < C=[N+](C)/C(Br)=C(/[S-])Cl
0.0, 1.1 ± 0.6, 8.1 ± 0.6, 8.2 ± 0.6, 17.6 ± 0.6, 27.7 ± 0.6

---

C=C/C(=C/O)C(C)=O < C=C/C(C=O)=C(\C)O < C=CC(C=O)C(C)=O < CC(=O)C1=CCC1O
0.0, 0.7 ± 0.3, 7.3 ± 0.3, 18.2 ± 0.3

---

C/C=C\C/C(O)=N/O < CCC1CC(=O)N1O < CC[C@@H]1C[C@]1(O)N=O
0.0, 0.5 ± 0.6, 27.1 ± 0.6

---

CCC(=N)C1=C(NN)CC1F < CCC(=N)[C@@H]1C(NN)=C[C@H]1F < CC/C(N)=C1/C(NN)=CC1F < CC/C(N)=C1/[C-]([NH+]=N)CC1F < CCC(N)=C=C(/C=C/F)NN < CCC(=N)[C@@]12[C@@H]([C@H]1F)[C@H]2NN
0.0, 6.2 ± 0.8, 9.6 ± 0.8, 14.8 ± 0.8, 24.7 ± 0.8, 29.5 ± 0.8